Computed reactions, easiest found (gas phase, no zero-point energy; products apart; closed-shell steps only; from a machine-learned potential)

{"reactant": "CN(C)C(=O)COC(F)(F)F", "reactions_kcal_mol": [{"product": "CN(C)/C(O)=C/OC(F)(F)F", "barrier": 65.6, "reaction_energy": 20.7, "error": 0.8, "type": "[1,3] hydrogen shift"}, {"product": "C[NH+](C)/C([O-])=C/OC(F)(F)F", "barrier": 68.8, "reaction_energy": 37.4, "error": 0.8, "type": "[1,3] hydrogen shift"}, {"product": "CN(C)CC(=O)OC(F)(F)F", "barrier": 72.1, "reaction_energy": 5.0, "error": 0.8}, {"product": "C/N=C(\\COC(F)(F)F)OC", "barrier": 72.5, "reaction_energy": 17.6, "error": 0.8, "type": "[1,3] shift of a group"}, {"product": "CN(C)C1(F)COC(F)(F)O1", "barrier": 85.3, "reaction_energy": 5.6, "error": 0.8}, {"product": "C=NC.O=CCOC(F)(F)F", "barrier": 91.9, "reaction_energy": 37.9, "error": 0.8}]}

{"reactant": "COC(=O)CC(=O)N(C)CC1CC1", "reactions_kcal_mol": [{"product": "CO/C(O)=C/C(=O)N(C)CC1CC1", "barrier": 66.4, "reaction_energy": 7.8, "error": 0.9, "type": "[1,3] hydrogen shift"}, {"product": "C=C(C)CN(C)C(=O)CC(=O)OC", "barrier": 71.2, "reaction_energy": -9.1, "error": 2.2}]}

{"reactant": "CC#CCC(=O)N(C)CNC(C)=O", "reactions_kcal_mol": [{"product": "CC#CCC(=O)[NH+](C)C/N=C(/C)[O-]", "barrier": 60.7, "reaction_energy": 54.5, "error": 0.9, "type": "[1,3] hydrogen shift"}, {"product": "C=C([O-])[NH2+]CN(C)C(=O)CC#CC", "barrier": 78.6, "reaction_energy": 41.7, "error": 0.9, "type": "[1,3] hydrogen shift"}, {"product": "C.CC#CCC(=O)N(C)CN=C=O", "barrier": 89.9, "reaction_energy": 21.0, "error": 0.9, "type": "loss of methane"}, {"product": "CC#CCC(=O)N(C)C=N.C[C]O", "barrier": 108.1, "reaction_energy": 86.8, "error": 0.9}]}